Computed activation energies (gas phase, no zero-point energy; relative to separate molecules; machine-learned potential, ±3 kJ/mol)

# Br.C[Si](C)(C)c1ccccc1
- C[Si](C)(C)[C@@H]1C=CC=C[C@H]1Br: barrier 133 kJ/mol
- C[Si](C)(C)C1(Br)C=CCC=C1: barrier 151 kJ/mol
- C[Si](C)(C)[C@H]1C=C[C@H](Br)C=C1: barrier 159 kJ/mol
- C[Si](C)(C)C1=CC=CCC1Br: barrier 163 kJ/mol

# Br.CC#Cc1ccccc1
- C/C=C(/Br)c1ccccc1: barrier 132 kJ/mol
- CC=C=C1C=CC=CC1Br: barrier 137 kJ/mol
- CC#CC1(Br)C=CCC=C1: barrier 160 kJ/mol
- CC(Br)=C=C1C=CC=CC1: barrier 163 kJ/mol
- CC#CC1=CC(Br)CC=C1: barrier 171 kJ/mol
- CC#CC1(Br)C=CC=CC1: barrier 179 kJ/mol
- CC#CC1=CC=CCC1Br: barrier 183 kJ/mol

# Br.O=Cc1ccccc1
- OC(Br)c1ccccc1: barrier 58 kJ/mol
- O/C=C1/C=CC=CC1Br: barrier 70 kJ/mol
- O=CC1(Br)C=CCC=C1: barrier 175 kJ/mol
- O=CC1=CCC(Br)C=C1: barrier 185 kJ/mol
- O=CC1=CC(Br)CC=C1: barrier 197 kJ/mol
- O=C[C@@H]1C=CC=C[C@H]1Br: barrier 200 kJ/mol

# Br.[SiH3]c1ccccc1
- Br[SiH2]c1ccccc1.[H][H]: barrier 132 kJ/mol
- [SiH3]C1(Br)C=CCC=C1: barrier 156 kJ/mol
- [SiH3][C@H]1C=C[C@H](Br)C=C1: barrier 166 kJ/mol
- [SiH3]C1(Br)C=CC=CC1: barrier 166 kJ/mol
- [SiH3]C1=CC=CCC1Br: barrier 176 kJ/mol
- [SiH3]C1=CC(Br)CC=C1: barrier 183 kJ/mol

# Br.CC(C)c1ccccc1
- CC(C)C1(Br)C=CCC=C1: barrier 143 kJ/mol
- CC(C)C1=CC(Br)CC=C1: barrier 164 kJ/mol
- CC(C)C1=CC=CC(Br)C1: barrier 165 kJ/mol
- CC(C)C1=CC=CCC1Br: barrier 171 kJ/mol
- CC(C)C1=CCC(Br)C=C1: barrier 175 kJ/mol
- CC(C)[C@@H]1C=CC=C[C@H]1Br: barrier 179 kJ/mol

# Br.Nc1ccc(-c2ccccc2)cc1
- NC1=C[C@@H](Br)[C@H](c2ccccc2)C=C1: barrier 126 kJ/mol
- Nc1ccc(C2=CC(Br)CC=C2)cc1: barrier 154 kJ/mol
- Nc1ccc(C2=CC=CCC2Br)cc1: barrier 175 kJ/mol

# Br.c1ccc(Cc2ccccc2)cc1
- BrC1(Cc2ccccc2)C=CC=CC1: barrier 162 kJ/mol
- BrC1C=CC=C(Cc2ccccc2)C1: barrier 168 kJ/mol
- BrC1C=C(Cc2ccccc2)C=CC1: barrier 169 kJ/mol
- Br[C@@H]1C=CC=C[C@H]1Cc1ccccc1: barrier 175 kJ/mol

# Cl.NCc1ccccc1
- NCC1(Cl)C=CCC=C1: barrier 166 kJ/mol
- NCC1(Cl)C=CC=CC1: barrier 178 kJ/mol
- NCC1=CC(Cl)CC=C1: barrier 194 kJ/mol
- NCC1=CC=CCC1Cl: barrier 196 kJ/mol
- NCC1=CC=CC(Cl)C1: barrier 196 kJ/mol
- NCC1=CCC(Cl)C=C1: barrier 201 kJ/mol
- NC[C@@H]1C=CC=C[C@H]1Cl: barrier 202 kJ/mol
- NC[C@H]1C=C[C@H](Cl)C=C1: barrier 206 kJ/mol

# COc1ccccc1.Cl
- COC1(Cl)C=CCC=C1: barrier 146 kJ/mol
- COC1(Cl)C=CC=CC1: barrier 150 kJ/mol
- COC1=CC=CC(Cl)C1: barrier 177 kJ/mol
- COC1=CCC(Cl)C=C1: barrier 207 kJ/mol
- COC1=CC=CCC1Cl: barrier 209 kJ/mol
- CO[C@H]1C=C[C@H](Cl)C=C1: barrier 221 kJ/mol

# Cl.OB(O)c1ccccc1
- OB(O)C1(Cl)C=CCC=C1: barrier 181 kJ/mol
- OB(O)[C@@H]1C=CC=C[C@H]1Cl: barrier 185 kJ/mol
- OB(O)C1(Cl)C=CC=CC1: barrier 186 kJ/mol
- OB(O)C1=CC=CCC1Cl: barrier 200 kJ/mol
- OB(O)C1=CCC(Cl)C=C1: barrier 200 kJ/mol
- OB(O)C1=CC=CC(Cl)C1: barrier 204 kJ/mol
- OB(O)[C@H]1C=C[C@H](Cl)C=C1: barrier 208 kJ/mol
- OB(O)C1=CC(Cl)CC=C1: barrier 209 kJ/mol

# Cl.c1ccc(C2CC2)cc1
- ClC1(C2CC2)C=CCC=C1: barrier 174 kJ/mol
- ClC1C=C(C2CC2)C=CC1: barrier 185 kJ/mol
- ClC1(C2CC2)C=CC=CC1: barrier 186 kJ/mol
- ClC1C=CC=C(C2CC2)C1: barrier 192 kJ/mol
- ClC1CC=CC=C1C1CC1: barrier 202 kJ/mol
- Cl[C@H]1C=C[C@H](C2CC2)C=C1: barrier 206 kJ/mol
- ClC1C=CC(C2CC2)=CC1: barrier 207 kJ/mol
- Cl[C@@H]1C=CC=C[C@H]1C1CC1: barrier 218 kJ/mol

# C#N.NCc1ccccc1
- NC[C@]12C=C[C@H](C=C1)C=N2: barrier 179 kJ/mol
- NCC1=C[C@@H]2C=C[C@H]1N=C2: barrier 187 kJ/mol
- N=CNCc1ccccc1: barrier 209 kJ/mol
- N#CC1C=CCC=C1CN: barrier 226 kJ/mol
- N#CC1(CN)C=CCC=C1: barrier 227 kJ/mol
- N#C[C@H]1C=C[C@H](CN)C=C1: barrier 235 kJ/mol